Computed reactions and their energies (electronic energies, gas phase; reactants and products apart; closed-shell steps only)

reactant: C=C1SCB2CC21
product: C=C=CCB1CS1
reaction energy: -10.8 ± 0.5 kcal/mol

reactant: C=C1SCB2CC21
product: C=C1C=CBCS1
reaction energy: -25.3 ± 0.5 kcal/mol

reactant: C=C1SCB2CC21
product: C=C1BCSC1=C
reaction energy: -21.3 ± 0.5 kcal/mol

reactant: C=C1SCB2CC21
product: C=C1CC[B-]2=C[S+]21
reaction energy: 3.2 ± 0.5 kcal/mol

reactant: C=C1SCB2CC21
product: C=C1SC=BC1C
reaction energy: 19.3 ± 0.6 kcal/mol

* * *

reactant: C=C(O)P(C)N.C=NNCC
product: C=NNCC.CC(=O)P(C)N
reaction energy: -10.6 ± 0.8 kcal/mol

reactant: C=C(O)P(C)N.C=NNCC
product: CCNN(C)CC(=O)P(C)N
reaction energy: -18.8 ± 0.8 kcal/mol

reactant: C=C(O)P(C)N.C=NNCC
product: C=NN(CC)CC(O)P(C)N
reaction energy: -15.1 ± 0.8 kcal/mol

reactant: C=C(O)P(C)N.C=NNCC
product: C=NN[C@H](C)C[C@@H](O)P(C)N
reaction energy: -22.1 ± 0.8 kcal/mol

* * *

reactant: OCCC(O)/C=C\Cc1ccccc1
product: OCC[C@H]1O[C@@H]1CCc1ccccc1
reaction energy: 7.3 ± 0.6 kcal/mol

* * *

reactant: CC/C(C)=C\C=C=O
product: C/C=C(C)/C=C\C=O
reaction energy: 0.8 ± 0.3 kcal/mol

reactant: CC/C(C)=C\C=C=O
product: C/C=C(C)\C=C/C=O
reaction energy: 0.4 ± 0.3 kcal/mol

reactant: CC/C(C)=C\C=C=O
product: CC1(/C=C\C=O)CC1
reaction energy: 10.4 ± 0.3 kcal/mol

reactant: CC/C(C)=C\C=C=O
product: C=C(C)/C=C\C(C)=O
reaction energy: -2.0 ± 0.3 kcal/mol

reactant: CC/C(C)=C\C=C=O
product: C=C/C(C)=C\C.[C-]#[O+]
reaction energy: 1.2 ± 0.3 kcal/mol

reactant: CC/C(C)=C\C=C=O
product: CC1C=CC(=O)CC1
reaction energy: -24.1 ± 0.3 kcal/mol

reactant: CC/C(C)=C\C=C=O
product: CC/C(C)=C\C#CO
reaction energy: 29.5 ± 0.3 kcal/mol

* * *

reactant: COC(P)/C=C/CCF
product: C=O.FCCC/C=C/P
reaction energy: 7.9 ± 0.6 kcal/mol

reactant: COC(P)/C=C/CCF
product: CO.FCC/C=C/C=P
reaction energy: 8.7 ± 0.6 kcal/mol

reactant: COC(P)/C=C/CCF
product: C=O.FCCC/C=C\P
reaction energy: 8.9 ± 0.6 kcal/mol

reactant: COC(P)/C=C/CCF
product: C=C/C=C/C(P)OC.F
reaction energy: 8.9 ± 0.6 kcal/mol

reactant: COC(P)/C=C/CCF
product: CO.FC/C=C/C=C/P
reaction energy: 11.4 ± 0.6 kcal/mol

* * *

reactant: N=C(C=O)OCBr
product: O=CC(=O)NCBr
reaction energy: -20.7 ± 0.5 kcal/mol

reactant: N=C(C=O)OCBr
product: N[C]OCBr.[C-]#[O+]
reaction energy: 23.7 ± 0.5 kcal/mol

reactant: N=C(C=O)OCBr
product: N#CC=O.OCBr
reaction energy: 14.5 ± 0.5 kcal/mol

reactant: N=C(C=O)OCBr
product: O=CBr.[NH2+]=C=C[O-]
reaction energy: 44.5 ± 0.5 kcal/mol

reactant: N=C(C=O)OCBr
product: N#COCBr.[C-]#[O+].[H][H]
reaction energy: 37.4 ± 0.5 kcal/mol

reactant: N=C(C=O)OCBr
product: N=C1O[C@H](Br)[C@@H]1O
reaction energy: 4.7 ± 0.5 kcal/mol